Substitution at carbon: 7 computed examples (gas phase, electronic energies; relative to separate molecules; products apart, ions in contact; closed-shell steps only; from a machine-learned potential)

barrier, reaction energy in kcal/mol
CC/C=C/CCl.NN | CC/C=C/C[NH2+]N.[Cl-] | 44 ± 1 | -13 ± 1
CO.O=[N+]([O-])/C=C/CCl | CO[N+](=O)/C=C/CCl.[OH-] | 82 ± 2 | 70 ± 2
COO.C[Si](C)(C)/C=C/CCl | C[O+](O)C/C=C/[Si](C)(C)C.[Cl-] | 42 ± 1 | 20 ± 1
C=[N+]=[N-].NC/C=C/CCl | N#N.[CH2-][NH2+]C/C=C/CCl | 26 ± 1 | -2 ± 1
C=CCCl.C=[N+](C)[O-] | C=CCO[N+](=C)C.[Cl-] | 37 ± 1 | 13 ± 1
N#C/C=C/CCl.NN | N#C/C=C/C[NH2+]N.[Cl-] | 47 ± 1 | -12 ± 1
C=[N+](C)[O-].COC(=O)/C=C/CCl | C=[N+](C)OC/C=C/C(=O)OC.[Cl-] | 50 ± 1 | 14 ± 1